Isomers, calculated energies in kcal/mol (gas phase, no zero-point energy; best shapes found; ±0.6 kcal/mol)

isomer,energy
CC(=O)NC(C)C#N,0.0
CC(C#N)N(C)C=O,10.5
C/C(C#N)=N\C(C)O,24.7
C=CN(O)C(C)C#N,64.3
C[C@@H]1ON1[C@@H](C)C#N,66.2

isomer,energy
C/C(N)=C/N=C(\F)C(C)Cl,0.0
C=C(N)C/N=C(\F)C(C)Cl,8.1
CC(=N)/C=N\[C@@H](F)[C@@H](C)Cl,14.1
C/C(N)=C/N/C(F)=C(\C)Cl,16.3
C=C([NH3+])[CH-]/N=C(\F)C(C)Cl,51.8

isomer,energy
C=CC(C)OC(N)=O,0.0
C/C=C/COC(N)=O,0.5
C[C@@H]1OC(=N)O[C@H]1C,6.0
C[C@@H]1OC(=N)O[C@@H]1C,7.0
C=CC(C)OC(=N)O,20.3

isomer,energy
C=NC(=N)C(=C)NC,0.0
C=NC(=N)/C(C)=N\C,2.4
C=NC(=[NH2+])C(=C)[N-]C,30.4